Calculated reactions, lowest barriers found (gas phase, no zero-point energy; products apart; machine-learned potential)

{
 "reactant": "O=C=C=C1CC=C1N=S",
 "reactions_kj_mol": [
  {
   "product": "[O-]C1=C=C2CC=C2N=[S+]1",
   "reaction_energy": 18,
   "barrier": 39,
   "error": 9,
   "type": "ring closure (ring of 6)"
  },
  {
   "product": "O=C=C=C1C=C/C1=N/S",
   "reaction_energy": -62,
   "barrier": 231,
   "error": 9,
   "type": "[1,5] hydrogen shift"
  }
 ]
}
{
 "reactant": "COC1CCN(OC)S1",
 "reactions_kj_mol": [
  {
   "product": "C=O.COC1CCNS1",
   "reaction_energy": -72,
   "barrier": 167,
   "error": 9,
   "type": "loss of formaldehyde"
  },
  {
   "product": "CO.CON1CC=CS1",
   "reaction_energy": 82,
   "barrier": 300,
   "error": 3,
   "type": "loss of methanol"
  }
 ]
}
{
 "reactant": "CC(CCC(=O)O)OS(=O)(=O)O",
 "reactions_kj_mol": [
  {
   "product": "CC(CCC(=O)O)[OH+]S(=O)(=O)[O-]",
   "reaction_energy": 72,
   "barrier": 172,
   "error": 4,
   "type": "[1,3] hydrogen shift"
  },
  {
   "product": "C=CCCC(=O)O.O=S(=O)(O)O",
   "reaction_energy": 102,
   "barrier": 179,
   "error": 4
  },
  {
   "product": "C/C=C\\CC(=O)O.O=S(=O)(O)O",
   "reaction_energy": 102,
   "barrier": 201,
   "error": 4
  },
  {
   "product": "C/C=C/CC(=O)O.O=S(=O)(O)O",
   "reaction_energy": 97,
   "barrier": 238,
   "error": 4
  },
  {
   "product": "CCC(C)OS(=O)(=O)O.O=C=O",
   "reaction_energy": -7,
   "barrier": 346,
   "error": 4,
   "type": "loss of carbon dioxide"
  }
 ]
}